Computed reactions, easiest found (gas phase, electronic energies; products apart; ±0.6 kcal/mol)

From C[C@@H](OC=C=S)[C@@H](N)F

| product | barrier (kcal/mol) | reaction energy (kcal/mol) | kind |
|---|---|---|---|
| CC(C=N)OC=C=S.F | 45.0 | 15.8 | loss of hydrogen fluoride |
| CCOC=C=S.N=CF | 108.2 | 20.4 |  |